Lowest calculated barriers found (gas phase, no zero-point energy; reactants and products apart; machine-learned potential)

reaction, barrier, reaction energy (kcal/mol)
CCC(O)(NC)C(C)(C)OC>>CCC(=O)C(C)(C)OC.CN,35 ± 1,+8 ± 1
CCC(O)(NC)C(C)(C)OC>>CC/C(=N\C)C(C)(C)OC.O,50 ± 1,+10 ± 1
CCC(O)(NC)C(C)(C)OC>>C[CH-]C(O)([NH2+]C)C(C)(C)OC,71 ± 1,+67 ± 1
CCC(O)(NC)C(C)(C)OC>>CC.CNC(=O)C(C)(C)OC,81 ± 1,-9 ± 1
CC(=N)C(O)P>>C[C@@]1(N)O[C@@H]1P,40 ± 1,+14 ± 1
CC(=N)C(O)P>>CC(=N)C=P.O,46 ± 1,+11 ± 1
CC(=N)C(O)P>>CC(=N)C=O.P,64 ± 1,+16 ± 1
CC(=N)C(O)P>>C=C(N)C(O)P,71 ± 1,+7 ± 1
CC(=O)C1CO1.NC(N)NC=S>>C[C@@](O)(N[C@H](N)NC=S)[C@@H]1CO1,36 ± 1,-10 ± 1
CC[Si@@H](O)CS[C@H](C)C=S>>CC[Si]1(O)CSC(C)[CH-][SH+]1,40 ± 1,+20 ± 1
CC[Si@@H](O)CS[C@H](C)C=S>>CC[Si@@]1(O)CS[C@@H](C=S)C1.[H][H],77 ± 1,+9 ± 1
CC[Si@@H](O)CS[C@H](C)C=S>>CC[SiH](O)CSCCC=S,92 ± 2,+2 ± 1